Isomers by computed energy, eV (gas phase, electronic energies; best shapes found; ±0.02 eV)

N#C/C(=C\O)CBr  0.00
N#CC(C=O)CBr  0.05
N=CC(=C=O)CBr  0.49
N=C=C(C=O)CBr  0.69
BrCc1cnoc1  0.84